[R]C1CO1 with hydroxide (hydrogen transfer between molecules): calculated barriers for 11 substituents R (electronic energies, gas phase; relative to the pair in contact; products in contact; lowest routes found; machine-learned potential)

R = chloromethyl: ClCC1CO1.[OH-] → ClC[C-]1CO1.O

| R | barrier (kJ/mol) | reaction energy (kJ/mol) |
|---|---|---|
| isopropenyl | 26 ± 1 | +16 ± 1 |
| propynyl | 10 ± 1 | -2 ± 1 |
| 2-furyl | 39 ± 2 | +23 ± 2 |
| methylsulfinyl | 15 ± 2 | -8 ± 2 |
| 2-thienyl | 33 ± 3 | +19 ± 3 |
| trifluoromethyl | 4 ± 2 | -14 ± 2 |
| chloromethyl | 47 ± 2 | +37 ± 2 |
| dimethylphosphino | 36 ± 2 | +28 ± 2 |
| ethynyl | 7 ± 1 | -9 ± 1 |
| methylsulfonyl | 8 ± 2 | -25 ± 2 |
| phenyl | 37 ± 2 | +23 ± 2 |